Isomers by computed energy, kJ/mol (gas phase, no zero-point energy; best shapes found; ±1.8 kJ/mol)

C=C=CCC=S < C#CC1CCS1 < C1=CCCSC=1
0, 3, 4

---

NC(Cl)C(=O)O < NC(O)C(=O)Cl < NC(Cl)=C(O)O
0, 57, 97